Calculated reactions, lowest barriers found (gas phase, electronic energies; products apart; closed-shell steps only; machine-learned potential)

reactant: OC1=C(Cl)C(Br)C1
product: C=C(O)/C(Cl)=C/Br
reaction energy: -2.2 ± 0.5 kcal/mol
barrier: 33.8 ± 0.5 kcal/mol

reactant: OC1=C(Cl)C(Br)C1
product: OC1(Br)CC=C1Cl
reaction energy: +4.0 ± 0.5 kcal/mol
barrier: 41.1 ± 0.5 kcal/mol

reactant: OC1=C(Cl)C(Br)C1
product: Br.O=C1CC=C1Cl
reaction energy: +11.1 ± 0.5 kcal/mol
barrier: 41.4 ± 0.5 kcal/mol

reactant: OC1=C(Cl)C(Br)C1
product: Br.OC1=C(Cl)C=C1
reaction energy: +60.1 ± 0.5 kcal/mol
barrier: 58.5 ± 0.5 kcal/mol

reactant: OC1=C(Cl)C(Br)C1
product: CC(Br)C(Cl)=C=O
reaction energy: -3.3 ± 0.5 kcal/mol
barrier: 78.8 ± 0.6 kcal/mol

reactant: CCCOC(O)SO
product: CCCO.O=CSO
reaction energy: +5.3 ± 0.6 kcal/mol
barrier: 44.1 ± 0.6 kcal/mol

reactant: CCCOC(O)SO
product: CCCOC=O.OS
reaction energy: +1.6 ± 0.6 kcal/mol
barrier: 47.8 ± 0.6 kcal/mol

reactant: CCCOC(O)SO
product: CCCOC(O)=S.O
reaction energy: -21.4 ± 0.6 kcal/mol
barrier: 64.1 ± 0.6 kcal/mol

reactant: CCCOC(O)SO
product: C=CC.OSC(O)O
reaction energy: +15.6 ± 0.6 kcal/mol
barrier: 69.2 ± 0.6 kcal/mol

reactant: C=C(O)C1=CCNC1
product: CC(=O)C1=CCNC1
reaction energy: -10.6 ± 0.6 kcal/mol
barrier: 57.1 ± 0.6 kcal/mol

reactant: C=C(O)C1=CCNC1
product: C=C1OC12CCNC2
reaction energy: +22.7 ± 0.6 kcal/mol
barrier: 71.3 ± 0.6 kcal/mol

reactant: C=C(O)C1=CCNC1
product: C=C(O)[C@@H]1[C@@H]2CN[C@@H]21
reaction energy: +37.4 ± 0.6 kcal/mol
barrier: 78.8 ± 2.1 kcal/mol

reactant: C=C(O)C1=CCNC1
product: C/C(O)=C1\C=CNC1
reaction energy: -5.5 ± 0.6 kcal/mol
barrier: 79.8 ± 0.6 kcal/mol